Easiest reactions found, calculated (gas phase, no zero-point energy; products apart; machine-learned potential, ±3 kJ/mol)

# C=CNC(=O)CC(F)CN=C
→ C=C/N=C1/CC(F)CNCO1: barrier 150 kJ/mol   reaction energy +48 kJ/mol
→ C=CNC(=O)/C=C/CN=C.F: barrier 243 kJ/mol   reaction energy +64 kJ/mol
→ C=NCC(F)CC(=O)/N=C/C: barrier 311 kJ/mol   reaction energy +26 kJ/mol
→ C#C.C=NCC(F)CC(=N)O: barrier 316 kJ/mol   reaction energy +207 kJ/mol
→ C=NCC(F)C=C=O.CC=N: barrier 340 kJ/mol   reaction energy +162 kJ/mol
→ C=CN=C=O.C=NCC(C)F: barrier 365 kJ/mol   reaction energy +80 kJ/mol